Computed reactions, easiest found (gas phase, no zero-point energy; relative to separate molecules; products apart, ions in contact; closed-shell steps only)

Reactant: C[C@@]1(S)CC[C@@H]1CO
Product: CCC(CO)C(C)=S
Barrier: 2.61 ± 0.02 eV
Reaction energy: -0.34 ± 0.02 eV

Reactant: C[C@@]1(S)CC[C@@H]1CO
Product: CC(=S)CCCCO
Barrier: 2.66 ± 0.02 eV
Reaction energy: -0.26 ± 0.02 eV

Reactant: C[C@@]1(S)CC[C@@H]1CO
Product: C=C(C)S.C=CCO
Barrier: 2.75 ± 0.09 eV
Reaction energy: 0.98 ± 0.02 eV

Reactant: C[C@@]1(S)CC[C@@H]1CO
Product: CC1=CCC1CO.S
Barrier: 2.76 ± 0.03 eV
Reaction energy: 1.07 ± 0.02 eV

Reactant: C[C@@]1(S)CC[C@@H]1CO
Product: C=C1CCC1(C)S.O
Barrier: 3.16 ± 0.02 eV
Reaction energy: 0.53 ± 0.02 eV


Reactant: COC1(C)CCCC=C1N=O
Product: C=O.CC1=C(N=O)CCCC1
Barrier: 1.93 ± 0.03 eV
Reaction energy: 0.25 ± 0.03 eV

Reactant: COC1(C)CCCC=C1N=O
Product: C=C.C=C/C(N=O)=C(/C)OC
Barrier: 2.90 ± 0.03 eV
Reaction energy: 1.78 ± 0.03 eV

Reactant: COC1(C)CCCC=C1N=O
Product: CC/C=C\C(N=O)=C(/C)OC
Barrier: 4.85 ± 0.03 eV
Reaction energy: 0.63 ± 0.03 eV


Reactant: CCC(=O)OC#CS
Product: CC=C=O.O=C=CS
Barrier: 1.81 ± 0.03 eV
Reaction energy: 0.16 ± 0.02 eV

Reactant: CCC(=O)OC#CS
Product: CCC(=O)OC1=CS1
Barrier: 1.95 ± 0.02 eV
Reaction energy: 0.38 ± 0.02 eV

Reactant: CCC(=O)OC#CS
Product: CCC(=O)OC=C=S
Barrier: 1.99 ± 0.02 eV
Reaction energy: -0.81 ± 0.02 eV


Reactant: C#C/C=C(\F)Br.N#CN=S
Product: C#C[C@@H]1SN=C=N[C@@]1(F)Br
Barrier: 0.51 ± 0.09 eV
Reaction energy: -1.01 ± 0.09 eV


Reactant: C#COC(CS)C(=O)CC
Product: C=C=O.CCC(=O)/C=C/S
Barrier: 1.38 ± 0.03 eV
Reaction energy: -0.94 ± 0.03 eV

Reactant: C#COC(CS)C(=O)CC
Product: CC/C(=C/CS)OC=C=O
Barrier: 1.60 ± 0.03 eV
Reaction energy: -0.34 ± 0.03 eV

Reactant: C#COC(CS)C(=O)CC
Product: CC/C(=C\CS)OC=C=O
Barrier: 1.74 ± 0.03 eV
Reaction energy: -0.38 ± 0.03 eV

Reactant: C#COC(CS)C(=O)CC
Product: CCC(=O)C1CSC[C]O1
Barrier: 1.80 ± 0.09 eV
Reaction energy: 0.25 ± 0.03 eV

Reactant: C#COC(CS)C(=O)CC
Product: C#CO/C=C(/O)CC.C=S
Barrier: 2.11 ± 0.03 eV
Reaction energy: 1.86 ± 0.03 eV

Reactant: C#COC(CS)C(=O)CC
Product: C=C1OC(C(=O)CC)CS1
Barrier: 2.33 ± 0.09 eV
Reaction energy: -1.98 ± 0.03 eV

Reactant: C#COC(CS)C(=O)CC
Product: C#CO/C(CS)=C(/O)CC
Barrier: 3.09 ± 0.03 eV
Reaction energy: 0.49 ± 0.03 eV


Reactant: CCNC(C)(Br)CC
Product: CC/[NH+]=C(/C)CC.[Br-]
Barrier: 0.60 ± 0.03 eV
Reaction energy: 0.13 ± 0.03 eV

Reactant: CCNC(C)(Br)CC
Product: C=C.CCC(C)(N)Br
Barrier: 3.54 ± 0.02 eV
Reaction energy: 0.92 ± 0.02 eV